Calculated start, saddle point and product (electronic energies, gas phase; ±0.6 kcal/mol)

CC1=NCC(=O)OC1C → C=N/C(C)=C/C.O=C=O (retro-[4+2] cycloaddition)

Reactant (Å):
C -1.24 -0.87 1.47
C -0.70 -0.35 0.18
N -1.28 -0.65 -0.92
C -0.69 -0.05 -2.11
C 0.82 -0.02 -2.12
O 1.50 -0.21 -3.09
O 1.39 0.22 -0.92
C 0.52 0.55 0.18
C 1.38 0.49 1.42
H -0.51 -1.51 1.97
H -1.48 -0.05 2.15
H -2.14 -1.44 1.27
H -1.05 0.98 -2.21
H -1.01 -0.60 -2.99
H 0.16 1.58 0.03
H 1.75 -0.52 1.58
H 2.24 1.16 1.29
H 0.83 0.81 2.30

Transition state (Å), 51.0 kcal/mol above it:
C -1.04 -1.25 1.36
C -0.73 -0.30 0.24
N -1.14 -0.65 -0.98
C -0.69 0.03 -2.06
C 1.11 -0.27 -2.13
O 1.40 -0.68 -3.22
O 1.62 0.05 -1.06
C 0.16 0.76 0.40
C 1.01 0.95 1.59
H -0.19 -1.90 1.57
H -1.29 -0.72 2.28
H -1.88 -1.87 1.07
H -0.59 1.11 -2.02
H -1.05 -0.35 -3.00
H 0.11 1.58 -0.29
H 1.26 -0.00 2.06
H 1.93 1.46 1.32
H 0.49 1.56 2.33

Product (Å), at +0.5 kcal/mol:
C -0.10 -1.17 1.14
C -0.13 0.00 0.21
N -0.18 -0.39 -1.15
C -1.05 0.14 -1.91
C 1.51 -2.20 -2.47
O 0.97 -1.94 -3.46
O 2.08 -2.50 -1.51
C -0.03 1.30 0.54
C 0.11 1.87 1.92
H 0.73 -1.82 0.88
H -0.01 -0.87 2.18
H -1.02 -1.76 1.03
H -1.79 0.86 -1.53
H -1.06 -0.12 -2.96
H -0.00 2.01 -0.27
H 0.08 1.10 2.69
H 1.05 2.41 2.02
H -0.69 2.57 2.12

Bond lengths, start to saddle to product (Å; atoms in order): C4–C5 1.51, 1.83, 3.52; O7–C8 1.44, 2.18, 4.81